Loss of ammonia: 13 computed examples (gas phase, no zero-point energy; products apart; closed-shell steps only; ±0.6 kcal/mol)

(reaction energy; kcal/mol)
C/C(CCN)=C(/O)Cl | C=C/C(C)=C(\O)Cl.N | 11
C[Si@H](CCl)N[C@H](N)O | C[SiH](CCl)/N=C/O.N | 10
CB1CCC(N)C1 | CB1CC=CC1.N | 15
CC(C)(C=N)CCN | C=CC(C)(C)C=N.N | 14
CCCC(N)([SiH3])CCl | CC/C=C(\[SiH3])CCl.N | 13
C=C(O)C(CCN)C(=O)O | C=CC(C(=C)O)C(=O)O.N | 19
C[Si@H](CCl)N[C@H](N)O | C[SiH](CCl)NC=O.N | -2
NC(O)OCCCC=O | N.O=CCCCOC=O | -2
CC(N)C1=CNC=C(Cl)S1 | C=CC1=CNC=C(Cl)S1.N | 15
C=C1N=CN[C@H](CC)[C@@]1(N)O | C=C1N=CNC(CC)C1=O.N | 8
C[C@H](N)/C(=C\N)[C@H](N)O | CC(N)/C(C=O)=C\N.N | 0
CO/C(CN)=N/C(C)C | C=C(N=C(C)C)OC.N | 20
CC1=C(C)C(=O)C(N)(O)C1 | CC1=C(C)C(=O)C(=O)C1.N | 16